Easiest reactions found, calculated (gas phase, electronic energies; products apart; from a machine-learned potential)

From C=C/C(O)=C\C(C)(C)Cl
1. CC(C)=C/C(O)=C\CCl; ΔE = -1.3 ± 0.6 kcal/mol   Ea = 38.7 ± 0.7 kcal/mol
2. CC(C)(Cl)C1CC=C1O; ΔE = +2.1 ± 0.6 kcal/mol   Ea = 43.1 ± 0.7 kcal/mol
3. C=CC(=O)CC(C)(C)Cl; ΔE = -12.2 ± 0.6 kcal/mol   Ea = 52.6 ± 0.6 kcal/mol
4. C[C@@H]1C(=O)[C@H]1C(C)(C)Cl; ΔE = +10.4 ± 0.6 kcal/mol   Ea = 56.8 ± 0.7 kcal/mol
5. CC1(Cl)CCC=C(O)C1; ΔE = -21.7 ± 0.6 kcal/mol   Ea = 82.2 ± 2.1 kcal/mol

* * *

From CCCO/N=C(/F)S
1. CCCO.FC1=NS1; ΔE = +20.2 ± 0.6 kcal/mol   Ea = 43.6 ± 2.1 kcal/mol
2. CCCON=C=S.F; ΔE = +11.4 ± 0.6 kcal/mol   Ea = 53.2 ± 0.6 kcal/mol
3. CCCONC(F)=S; ΔE = -1.7 ± 0.6 kcal/mol   Ea = 55.1 ± 0.6 kcal/mol
4. CCCS/C(F)=N\O; ΔE = -4.3 ± 0.6 kcal/mol   Ea = 55.6 ± 0.6 kcal/mol
5. C=CC.O=NC(F)S; ΔE = +36.1 ± 0.6 kcal/mol   Ea = 63.8 ± 0.6 kcal/mol